Loss of formaldehyde, calculated barrier and reaction energy (electronic energies, gas phase; reactants and products apart; closed-shell steps only)

barrier, reaction energy in kcal/mol
CONCC(=N)C(F)CO → C=O.CONC/C(N)=C\F: 38 ± 1, +28 ± 1
NO/C=C(/[SiH3])OCO → C=O.NOCC(=O)[SiH3]: 42 ± 1, +14 ± 1
COCC(C)=C=CO → C=C(C)/C=C\O.C=O: 44 ± 1, -8 ± 1
CC(Cl)N(C)CO → C=O.CNC(C)Cl: 46 ± 1, +19 ± 1
CC1(F)CN1O.N=C(O)C=O → C=O.CC1(F)CN1O.N=C=O: 55 ± 1, +10 ± 1
CCPC(C#N)C=O → C=O.CC/P=C/C#N: 56 ± 1, +28 ± 1
CONCC(=N)C(F)CO → C=O.N=C(CN)C(F)CO: 62 ± 2, -21 ± 1
COC(=O)N=C=O → C=O.O=C=NC=O: 62 ± 1, +31 ± 1
CN(C=O)C=O → C=O.CN=C=O: 74 ± 1, +29 ± 1
C=C[C@@H](C)[C@](N)([SiH3])CO → C=C[C@@H](C)[C@H](N)[SiH3].C=O: 89 ± 1, +20 ± 1
COC[C@@H](OC)[C@@H](F)OC → C=O.CO[C@H](C)[C@@H](F)OC: 89 ± 2, +7 ± 1
C/C(=C/Cl)CCO → C=O.CC(C)=CCl: 91 ± 1, +18 ± 1